Computed reactions, easiest found (gas phase, electronic energies; products apart; closed-shell steps only)

**CCC(=O)N(C)CCOC**
  C=COC.CCC(=O)NC   barrier 376 ± 3 kJ/mol, energy change 62 ± 3 kJ/mol
  C=NC(=O)CC.CCOC   barrier 410 ± 9 kJ/mol, energy change 107 ± 3 kJ/mol